Isomers, calculated energies in kJ/mol (gas phase, no zero-point energy; best shapes found; machine-learned potential, ±2 kJ/mol)

| isomer | energy |
|---|---|
| PCOC1=C=C(S)CS1 | 0 |
| PCOC#CC(=S)CS | 14 |
| PCOC#CC1(S)CS1 | 46 |
| PCOC1SCC2=C1S2 | 80 |

---

| isomer | energy |
|---|---|
| C[C@@H]1N[Si@H](C)N=C1N | 0 |
| C[Si]1(C)NC=C(N)N1 | 9 |
| C[SiH](C)NC(=N)C=N | 85 |
| C[SiH](C)/N=C(/N)C=N | 99 |
| C[Si](C)=N/C(N)=C\N | 219 |